Calculated relative energies of isomers, eV (gas phase, electronic energies; best shapes found; machine-learned potential)

isomer,energy
C[C@H]1CN[C@H](Cl)/C(=N/O)C=N1,0.00
CC(C=N)/N=C\C(=C\Cl)NO,0.85 ± 0.03
CC(C/N=C\Cl)NC=C=NO,1.34 ± 0.03
C[C@H]1C[NH2+][C@H](Cl)/C(=N/[O-])C=N1,1.81 ± 0.03

isomer,energy
CC(=O)[C@H]1ON(C)[C@H]1N,0.00
C/C(O)=C\ON(C)C=N,0.16 ± 0.03
C=C(O)[C@H]1ON(C)[C@H]1N,0.22 ± 0.03

isomer,energy
CBN(C)/C=C1/C=CC(C#N)=CC1,0.00
C[BH2-]/[N+](C)=C\c1ccc(C#N)cc1,0.13 ± 0.04
C[BH-]1[N+](C)=CC12C=CC(C#N)C=C2,1.13 ± 0.04

isomer,energy
CP(C)CC(=[NH2+])O[B-](F)(F)F,0.00
CP(C)CC(=N)[OH+][B-](F)(F)F,1.18 ± 0.03
CP(C)CC(N)(F)OB(F)F,1.26 ± 0.03

isomer,energy
S[C@@H]1CCN=C[C@@H]1Br,0.00
S=CNCC/C=C/Br,0.30 ± 0.02
Br[C@@H]1[C@H]2CCN[C@@H]1S2,0.32 ± 0.02

isomer,energy
C=CC(=O)OC(F)=S,0.00
O=C1CC1OC(F)=S,1.52 ± 0.02
O=C(F)SOC1=CC1,2.39 ± 0.02

isomer,energy
CC(=O)Cc1ccccc1,0.00
O=CCCc1ccccc1,0.28 ± 0.02
OC/C=C/c1ccccc1,0.69 ± 0.02
OC/C=C\c1ccccc1,0.78 ± 0.02
c1ccc(CC2CO2)cc1,1.23 ± 0.02
C=C1C=CC=CC1CC=O,1.63 ± 0.02
C1=C[C@H]2C(=CC1)C[C@H]1O[C@H]12,1.94 ± 0.02
C1=CC2(C=CC1)CC21CO1,3.34 ± 0.02
C1=CC=CCC=1CC1CO1,4.51 ± 0.02

isomer,energy
CC1CSC=C(N=O)C1,0.00
O=N[C@H]1C[C@H]2CS[C@@H]1C2,0.02 ± 0.03
CC1C=[S+][CH-]/C(=N\O)C1,0.71 ± 0.03
C=C(C)CC(C=S)N=O,1.38 ± 0.03

isomer,energy
CCC(O)(O)OC=O,0.00
OC1CCC(O)(O)O1,0.17 ± 0.01
O=CCCC(O)(O)O,0.32 ± 0.01
O/C=C\CC(O)(O)O,0.63 ± 0.01
O/C=C/CC(O)(O)O,0.75 ± 0.01

isomer,energy
C=C(C)/C(=C/C)CN,0.00
CC1=C(CN)C(C)C1,0.26 ± 0.02
C=C=C(CN)C(C)C,0.62 ± 0.02